Calculated start, saddle point and product (gas phase, no zero-point energy; from a machine-learned potential, ±0.7 kcal/mol)

O=C(Cl)C(C(=O)Br)=C1CC1 → C=C(CBr)C(=C=O)C(=O)Cl

Start (Å)
O 1.476 2.788 -0.193
C 1.380 1.611 -0.093
Cl 2.802 0.629 0.330
C 0.123 0.835 -0.258
C -0.985 1.585 -0.916
O -0.861 2.395 -1.768
Br -2.775 1.123 -0.265
C -0.013 -0.434 0.112
C -0.882 -1.601 0.236
C 0.585 -1.651 0.651
H -1.178 -2.101 -0.676
H -1.635 -1.574 1.011
H 0.817 -1.663 1.706
H 1.286 -2.180 0.020

Saddle point (Å), 28 kcal/mol above the start
O 1.750 2.385 -1.114
C 1.512 1.408 -0.484
Cl 2.861 0.643 0.448
C 0.225 0.740 -0.320
C -0.885 1.501 -0.829
O -0.988 2.429 -1.535
Br -2.740 0.864 0.025
C -0.015 -0.453 0.358
C -1.200 -1.211 0.189
C 0.744 -1.504 0.857
H -1.569 -1.402 -0.807
H -1.621 -1.774 1.006
H 0.323 -2.150 1.610
H 1.741 -1.713 0.499

Product (Å), -10 kcal/mol from the start
O 1.990 2.267 -1.135
C 1.760 1.288 -0.488
Cl 3.067 0.541 0.435
C 0.445 0.647 -0.418
C -0.392 1.350 -1.206
O -1.085 1.950 -1.894
Br -2.747 0.426 0.797
C -0.086 -0.532 0.294
C -1.512 -0.866 -0.010
C 0.573 -1.318 1.156
H -1.738 -0.848 -1.073
H -1.785 -1.827 0.406
H 0.045 -2.146 1.605
H 1.600 -1.169 1.431

Bond lengths, start to saddle to product (Å; atoms in order): C5–Br7 1.96, 2.14, 3.23; C9–C10 1.53, 2.08, 2.43; Br7–C9 3.35, 2.59, 1.96